Isomers, calculated energies in kJ/mol (gas phase, no zero-point energy; best shapes found; ±3 kJ/mol)

| isomer | energy |
|---|---|
| F[C@H]1NC[C@H]2C[C@H]21 | 0 |
| C=CC(C=N)CF | 36 |
| C=NC(F)C1CC1 | 56 |

---

| isomer | energy |
|---|---|
| OS/C(=C\S)N1C=COCN1 | 0 |
| C=NN(CC=O)/C(=C/S)SO | 4 |
| C=NN(/C=C/O)/C(=C/S)SO | 57 |

---

| isomer | energy |
|---|---|
| C/C=N/[C@@H]1CC(=O)[C@@H](C)C1 | 0 |
| CC/N=C1/CC(=O)C(C)C1 | 10 |
| C[C@H]1C[C@]2(CC1=O)N[C@@H]2C | 51 |

---

| isomer | energy |
|---|---|
| C=C1NC(=O)C(Cl)C1=C | 0 |
| C=C1N/C(=C/Cl)OC1=C | 122 |
| C#CC(=C)/N=C(\O)CCl | 193 |
| C=C=C=CC(Cl)C(=N)O | 206 |
| C#CC(=C)N/C(O)=C/Cl | 232 |
| C#C/C(C)=[NH+]/C([O-])=C/Cl | 287 |